Calculated reactions (gas phase, electronic energies; relative to separate molecules; closed-shell steps only)

{"reactant": "C=C1C=C(OO)C1C", "reactions_kcal_mol": [{"product": "C=C=C/C(=C/C)OO", "barrier": 39.4, "error": 0.3, "type": "ring opening"}]}


{"reactant": "O/C=C(/F)Cl", "reactions_kcal_mol": [{"product": "O=CC(F)Cl", "barrier": 66.5, "error": 0.3, "type": "[1,3] hydrogen shift"}]}


{"reactant": "CC(F)S.NC1=NOSS1", "reactions_kcal_mol": [{"product": "C[C@H](F)S[C@]1(N)NOSS1", "barrier": 30.0, "error": 0.8, "type": "addition"}, {"product": "CC(F)Sn1oss[c-]1[NH3+]", "barrier": 62.2, "error": 0.7, "type": "addition"}]}


{"reactant": "CC1=C(S[SiH3])CCC1", "reactions_kcal_mol": [{"product": "C=C1CCCC1=S.[SiH4]", "barrier": 61.5, "error": 0.6}, {"product": "CC1=CCCC1.[SiH2]=S", "barrier": 75.7, "error": 0.6}, {"product": "C[C@]12CC[C@H]1[C@H]2S[SiH3]", "barrier": 83.7, "error": 2.1}, {"product": "C[C@]12CC[C@H]1[C@@H]2S[SiH3]", "barrier": 84.9, "error": 2.1}, {"product": "C=C(S[SiH3])/C(C)=C\\C", "barrier": 91.3, "error": 0.6}]}


{"reactant": "C=CNC(S)C(=O)C=C", "reactions_kcal_mol": [{"product": "C=CC(=O)C([S-])/[NH+]=C\\C", "barrier": 19.9, "error": 0.7, "type": "[1,5] hydrogen shift"}, {"product": "C=C[NH2+]C([S-])C(=O)C=C", "barrier": 30.8, "error": 0.6, "type": "[1,3] hydrogen shift"}, {"product": "C=CC(=O)C=S.CC=N", "barrier": 39.9, "error": 0.6}, {"product": "C=C/C([O-])=C(S)/[NH+]=C\\C", "barrier": 42.1, "error": 0.6, "type": "[1,4] hydrogen shift"}, {"product": "C=C[C@]1(O)CC=N[C@H]1S", "barrier": 52.0, "error": 0.6}, {"product": "C=C/C(=C\\S)OCC=N", "barrier": 54.1, "error": 0.6, "type": "[3,3] sigmatropic shift"}, {"product": "C=CC(=O)C1NCCS1", "barrier": 62.2, "error": 0.6}, {"product": "S[C@H]1N[C@H]2CC=C1OC2", "barrier": 71.8, "error": 0.6}]}


{"reactant": "[O-]C(O)c1ccc(C(F)(F)F)cc1", "reactions_kcal_mol": [{"product": "O=CC1(O)C=C[C-](C(F)(F)F)C=C1", "barrier": 20.5, "error": 0.9, "type": "[1,2] shift of a group"}, {"product": "[O-]/C=C1/C=CC(C(F)(F)F)=CC1O", "barrier": 28.6, "error": 0.9, "type": "[1,3] shift of a group"}]}